Computed activation energies (gas phase, electronic energies; relative to separate molecules)

reaction, barrier (eV)
CC1=C[C@@H](O[C@@H](C)O)[C@]1(C)F>>C/C(F)=C(C)\C=C\OC(C)O,1.25 ± 0.03
CC1=C[C@@H](O[C@@H](C)O)[C@]1(C)F>>CC1=C[C@@H](O)[C@]1(C)F.CC=O,2.02 ± 0.03
CC1=C[C@@H](O[C@@H](C)O)[C@]1(C)F>>C=C1C(C)=C[C@H]1O[C@@H](C)O.F,2.51 ± 0.03
CC1=C[C@@H](O[C@@H](C)O)[C@]1(C)F>>C=CO.CC1=C[C@@H](O)[C@]1(C)F,3.01 ± 0.03
CC1=C[C@@H](O[C@@H](C)O)[C@]1(C)F>>C[C@@H]1O[C@@H]2C[C@](C)(O1)[C@@]2(C)F,3.08 ± 0.03
CC1=C[C@@H](O[C@@H](C)O)[C@]1(C)F>>C[C@@H]1[C@H]2C[C@@H](O)O[C@H]2[C@]1(C)F,4.20 ± 0.03
C=C[SiH]1C=CSCN1>>C=C[SiH](/C=C\[S-])[NH+]=C,1.66 ± 0.02
C=C[SiH]1C=CSCN1>>C=C[SiH](CC=S)N=C,2.62 ± 0.02
C=C[SiH]1C=CSCN1>>C1N[Si@@H]2[C@@H]3[C@@H](C[C@@H]32)S1,2.81 ± 0.09
C=C[SiH]1C=CSCN1>>C=C/[Si-]=[NH+]\CSC=C,3.04 ± 0.03
C=C(CC)NCl>>CCC(=N)CCl,1.75 ± 0.09
C=C(CC)NCl>>CC/C(C)=N\Cl,2.18 ± 0.02
ClC1=CNC=NC1>>C#N.C=C(Cl)C=N,2.23 ± 0.02
ClC1=CNC=NC1>>ClC1=C[NH2+]C=N[CH-]1,2.56 ± 0.02
ClC1=CNC=NC1>>ClC1=CN[C]NC1,3.12 ± 0.02
ClC1=CNC=NC1>>ClC12CN=CN1C2,3.14 ± 0.02
ClC1=CNC=NC1>>ClC12C=NCN1C2,3.25 ± 0.02
ClC1=CNC=NC1>>ClC1C=CN=CN1,3.99 ± 0.02
OC(O)CC1CCO1>>O.O=CCC1CCO1,1.98 ± 0.01
OC(O)CC1CCO1>>C=CCC(O)O.C=O,2.62 ± 0.01
OC(O)CC1CCO1>>OCC/C=C/C(O)O,2.81 ± 0.01
OC(O)CC1CCO1>>C=C.O=CCC(O)O,2.85 ± 0.01
OC(O)CC1CCO1>>O.O/C=C\C1CCO1,2.90 ± 0.01
NC(=O)C(N)=S.[C-]#[N+]NC=O>>N.[C-]#[N+]N(C=O)C(=O)C(N)=S,1.31 ± 0.03
NC(=O)C(N)=S.[C-]#[N+]NC=O>>N#CNC(=O)C(N)=S.N=CO,1.35 ± 0.03
NC(=O)C(N)=S.[C-]#[N+]NC=O>>NC(=O)C(N)(S)C#[N+]/N=C\[O-],1.39 ± 0.03
NC(=O)C(N)=S.[C-]#[N+]NC=O>>N=C([S-])C(=[NH2+])O/C=N\NC=O,1.63 ± 0.03
NCC(O)(Cl)C#CS>>[NH3+]CC(O)(Cl)C#C[S-],0.95 ± 0.02
NCC(O)(Cl)C#CS>>Cl.NCC(=O)C#CS,1.46 ± 0.02
NCC(O)(Cl)C#CS>>NCC(O)(Cl)C=C=S,2.13 ± 0.02
FC1=C(S)OCC1>>OCCC(F)=C=S,1.93 ± 0.02
FC1=C(S)OCC1>>O=C(S)C1(F)CC1,2.15 ± 0.09
FC1=C(S)OCC1>>FC1=CCOC1=S.[H][H],3.19 ± 0.02